Lowest calculated barriers found (gas phase, electronic energies; reactants and products apart; closed-shell steps only)

# C[C@H]1CO[C@](C)(N)[C@@H](C)C1
* CC(=N)[C@@H](C)C[C@@H](C)CO, activation energy 229 ± 3 kJ/mol; reaction energy 60 ± 3 kJ/mol
* C/C(N)=C(/C)CC(C)CO, activation energy 287 ± 3 kJ/mol; reaction energy 64 ± 3 kJ/mol
* C[C@@H](C=O)C[C@H](C)[C@@H](C)N, activation energy 300 ± 3 kJ/mol; reaction energy 57 ± 3 kJ/mol
* C=C(C)C[C@H](C)[C@@](C)(N)O, activation energy 352 ± 3 kJ/mol; reaction energy 47 ± 3 kJ/mol
* C.C[C@H]1COC(=N)[C@@H](C)C1, activation energy 390 ± 3 kJ/mol; reaction energy 51 ± 3 kJ/mol  (loss of methane)
* C=C(N)OCC(C)CCC, activation energy 427 ± 3 kJ/mol; reaction energy 89 ± 3 kJ/mol
# CCON1CC(OC)=NP1C
* CCOP1(C)=NCC(OC)=N1, activation energy 189 ± 9 kJ/mol; reaction energy -224 ± 3 kJ/mol  ([1,2] shift of a group)
* CCO.COc1cnp(C)n1, activation energy 194 ± 9 kJ/mol; reaction energy -109 ± 3 kJ/mol  (loss of ethanol)
# CCC(N)(O)O.N#CN1C=NO1
* CCC(O)(O)NC(=N)N1C=NO1, activation energy 173 ± 4 kJ/mol; reaction energy -131 ± 4 kJ/mol  (addition)
* CCC(N)(O)OC(=N)N1C=NO1, activation energy 192 ± 4 kJ/mol; reaction energy -110 ± 4 kJ/mol  (addition)
# C=CNC(=O)N(C)/C=C(/C)S
* C=CNC(=O)S/C(C)=C\NC, activation energy 135 ± 3 kJ/mol; reaction energy 17 ± 3 kJ/mol
* C=C/N=C([O-])/[N+](C)=C\C(C)S, activation energy 191 ± 3 kJ/mol; reaction energy 106 ± 3 kJ/mol  ([1,5] hydrogen shift)
* C.C=CNC(=O)/N=C\C(C)=S, activation energy 318 ± 3 kJ/mol; reaction energy 76 ± 3 kJ/mol  (loss of methane)
# CS/C(O)=C(/C)N
* CC(N)=C=O.CS, activation energy 224 ± 2 kJ/mol; reaction energy 110 ± 2 kJ/mol  (loss of methanethiol)
* CSC(=O)C(C)N, activation energy 243 ± 2 kJ/mol; reaction energy -64 ± 2 kJ/mol  ([1,3] hydrogen shift)
* C=C(N)C(=O)SC.[H][H], activation energy 254 ± 2 kJ/mol; reaction energy 65 ± 2 kJ/mol  (loss of hydrogen)
* [CH2-]/C([NH3+])=C(\O)SC, activation energy 324 ± 2 kJ/mol; reaction energy 243 ± 2 kJ/mol  ([1,3] hydrogen shift)
# C#CN/C=C1/CCSC1=O
* C#C/N=C/C1=C(O)SCC1, activation energy 48 ± 3 kJ/mol; reaction energy 39 ± 3 kJ/mol  ([1,5] hydrogen shift)